Lowest calculated barriers found (gas phase, no zero-point energy; products apart; closed-shell steps only)

reactant: N[C@@H]1OC[C@]1(Cl)CCl
product: N[C@@H](Cl)[C@]1(CCl)CO1
barrier: 45 ± 1 kcal/mol
reaction energy: 3 ± 1 kcal/mol

reactant: N[C@@H]1OC[C@]1(Cl)CCl
product: C=C(Cl)CCl.NC=O
barrier: 46 ± 1 kcal/mol
reaction energy: -5 ± 1 kcal/mol

reactant: N[C@@H]1OC[C@]1(Cl)CCl
product: C=O.N/C=C(/Cl)CCl
barrier: 48 ± 1 kcal/mol
reaction energy: 16 ± 1 kcal/mol

reactant: N[C@@H]1OC[C@]1(Cl)CCl
product: N=CC(Cl)(CO)CCl
barrier: 61 ± 1 kcal/mol
reaction energy: -6 ± 1 kcal/mol

reactant: N[C@@H]1OC[C@]1(Cl)CCl
product: Cl.NC1OC/C1=C\Cl
barrier: 65 ± 1 kcal/mol
reaction energy: 22 ± 1 kcal/mol

reactant: N[C@@H]1OC[C@]1(Cl)CCl
product: NC1OCCC1(Cl)Cl
barrier: 68 ± 1 kcal/mol
reaction energy: -14 ± 1 kcal/mol

reactant: CN1OCCOC1=O
product: CNC(=O)OCC=O
barrier: 59 ± 2 kcal/mol
reaction energy: -41 ± 1 kcal/mol

reactant: CN1OCCOC1=O
product: C=NC(=O)OCCO
barrier: 63 ± 1 kcal/mol
reaction energy: -23 ± 1 kcal/mol

reactant: CN1OCCOC1=O
product: C=O.C=O.CN=C=O
barrier: 64 ± 2 kcal/mol
reaction energy: 9 ± 1 kcal/mol

reactant: CN1OCCOC1=O
product: CC1OC(=O)N(C)O1
barrier: 81 ± 1 kcal/mol
reaction energy: -13 ± 1 kcal/mol

reactant: CN1OCCOC1=O
product: CN(C=O)OCC=O
barrier: 89 ± 1 kcal/mol
reaction energy: 14 ± 1 kcal/mol